Calculated reactions, lowest barriers found (gas phase, electronic energies; reactants and products apart; closed-shell steps only; from a machine-learned potential)

# N/N=C(\F)C(N)=O

| product | barrier (kJ/mol) | reaction energy (kJ/mol) | kind |
|---|---|---|---|
| N=C(O)/C(F)=N/N | 205 ± 2 | 56 ± 2 | [1,3] hydrogen shift |
| N=N/C(F)=C(\N)O | 332 ± 3 | 118 ± 2 | [1,5] hydrogen shift |


# O=C(O)CCC(=O)OC(=O)CC1CCC1

| product | barrier (kJ/mol) | reaction energy (kJ/mol) | kind |
|---|---|---|---|
| O.O=C=CCC(=O)OC(=O)CC1CCC1 | 339 ± 3 | 169 ± 3 | loss of water |


# CC(C)SN1NO1

| product | barrier (kJ/mol) | reaction energy (kJ/mol) | kind |
|---|---|---|---|
| CC(C)S/N=[NH+]/[O-] | 46 ± 9 | -180 ± 2 | ring opening |


# COCCC(=O)OC(C)=O

| product | barrier (kJ/mol) | reaction energy (kJ/mol) | kind |
|---|---|---|---|
| CC(=O)O.COCC=C=O | 164 ± 2 | 108 ± 2 | loss of acetic acid |
| C=C=O.COCCC(=O)O | 167 ± 2 | 107 ± 2 | loss of ketene |
| C=C(O)OC(=O)CCOC | 315 ± 2 | 87 ± 2 | [1,3] hydrogen shift |
| COC/C=C(\O)OC(C)=O | 317 ± 2 | 67 ± 2 | [1,3] hydrogen shift |
| COCCC(=O)OC.[C-]#[O+] | 406 ± 2 | 60 ± 2 | loss of carbon monoxide |
| COC(C)O[C]OC(C)=O | 464 ± 2 | 214 ± 2 |  |


# C#CC(F)=C=C.C=CC(=O)C#N

| product | barrier (kJ/mol) | reaction energy (kJ/mol) | kind |
|---|---|---|---|
| C=C1C(F)=C=CCC1C(=O)C#N | 75 ± 4 | -154 ± 4 | [4+2] cycloaddition |
| C=C1CC(C(=O)C#N)C=C=C1F | 75 ± 4 | -152 ± 4 | [4+2] cycloaddition |
| C=CC(=O)C1=NC=C=C(F)C1=C | 114 ± 4 | -96 ± 9 | [4+2] cycloaddition |
| C=CC1(C#N)OC=C=C(F)C1=C | 128 ± 4 | -61 ± 4 | [4+2] cycloaddition |
| C#CC(F)(C#C)/N=C/C(=O)C=C | 167 ± 4 | -10 ± 4 | addition |


# CC(=O)CCC(=O)OC(=O)CCC(=O)O

| product | barrier (kJ/mol) | reaction energy (kJ/mol) | kind |
|---|---|---|---|
| CC1=CCC(O)(OC(=O)CCC(=O)O)O1 | 221 ± 3 | 25 ± 3 |  |


# CSC(N)=C=C=NO

| product | barrier (kJ/mol) | reaction energy (kJ/mol) | kind |
|---|---|---|---|
| CS/C(N)=C(\O)C#N | 161 ± 9 | -277 ± 2 | [1,3] shift of a group |
| C=S.NC#C/C=N/O | 181 ± 2 | 104 ± 2 |  |
| C=S.NC#C/C=N\O | 183 ± 2 | 103 ± 2 |  |
| CSC(=N)C#CNO | 186 ± 2 | 22 ± 2 | [1,5] hydrogen shift |
| CSC(=N)C=C=NO | 189 ± 2 | -50 ± 2 | [1,3] hydrogen shift |
| CSC(=[NH2+])C=C=N[O-] | 240 ± 2 | -81 ± 2 | [1,4] hydrogen shift |
| C[SH+]C([NH-])=C=C=NO | 246 ± 2 | 206 ± 2 | [1,3] hydrogen shift |
| CO.N#CC1=C(N)S1 | 254 ± 3 | -44 ± 2 | loss of methanol |


# CC#CCC(=O)OC(=O)CCF

| product | barrier (kJ/mol) | reaction energy (kJ/mol) | kind |
|---|---|---|---|
| CC#CC=C=O.O=C(O)CCF | 150 ± 4 | 94 ± 4 |  |
| CC#CCC(=O)O/C(O)=C\CF | 310 ± 4 | 73 ± 4 | [1,3] hydrogen shift |
| CC1=C=CC(OC(=O)CCF)O1 | 330 ± 4 | 192 ± 4 |  |


# C=C(F)C(=C)Br

| product | barrier (kJ/mol) | reaction energy (kJ/mol) | kind |
|---|---|---|---|
| FC1=C(Br)CC1 | 185 ± 2 | 34 ± 2 | ring closure (ring of 4) |
| Br.C#CC(=C)F | 314 ± 9 | 145 ± 2 | loss of hydrogen bromide |
| C#CC(=C)Br.F | 324 ± 2 | 120 ± 2 | loss of hydrogen fluoride |
| C=C1CC1(F)Br | 328 ± 9 | 107 ± 2 |  |
| C=C(F)/C=C\Br | 404 ± 2 | 9 ± 2 |  |


# B/N=C(\C)N.C=CC#CPN1OS1

| product | barrier (kJ/mol) | reaction energy (kJ/mol) | kind |
|---|---|---|---|
| C=C/C(B/N=C(\C)N)=C\PN1OS1 | 41 ± 4 | -219 ± 4 | addition |


# C1=COCNN1.C=C1COC1=C

| product | barrier (kJ/mol) | reaction energy (kJ/mol) | kind |
|---|---|---|---|
| C=C1CO[C@@]1(C)[C@@H]1C=NNCO1 | 130 ± 4 | -124 ± 4 | addition |
| C=C1OC[C@@]1(C)[C@H]1C=NNCO1 | 134 ± 4 | -142 ± 4 | addition |
| C=C1OC[C@@]1(C)[C@@H]1C=NNCO1 | 152 ± 4 | -137 ± 4 | addition |


# CCOC(C)(F)SCC

| product | barrier (kJ/mol) | reaction energy (kJ/mol) | kind |
|---|---|---|---|
| C=C(OCC)SCC.F | 184 ± 3 | 80 ± 3 | loss of hydrogen fluoride |
| C=C(F)OCC.CCS | 265 ± 3 | 104 ± 3 |  |
| C=C(F)SCC.CCO | 317 ± 3 | 107 ± 3 | loss of ethanol |
| CC(F)=S.CCOCC | 328 ± 3 | 92 ± 3 |  |
| CC(=O)F.CCSCC | 339 ± 9 | -24 ± 3 |  |
| CCOSC(C)(F)CC | 382 ± 3 | 47 ± 3 |  |